Calculated reactions, lowest barriers found (electronic energies, gas phase; relative to separate molecules; from a machine-learned potential)

Reactions of N#Cc1ccc(CC=O)cc1.S
→ N=C(S)c1ccc(CC=O)cc1: Ea = 2.11 ± 0.04 eV, ΔE -0.23 ± 0.04 eV  (addition)
→ N#CC1(S)C=CC(CC=O)=CC1: Ea = 2.70 ± 0.09 eV, ΔE 0.78 ± 0.04 eV  (addition)
→ N#C[C@H]1C=CC(CC=O)=C[C@@H]1S: Ea = 2.80 ± 0.04 eV, ΔE 0.65 ± 0.04 eV  (addition)
→ N#CC1=C[C@H](S)[C@@H](CC=O)C=C1: Ea = 2.82 ± 0.09 eV, ΔE 0.64 ± 0.04 eV  (addition)